Calculated relative energies of isomers, kcal/mol (gas phase, electronic energies; best shapes found)

| isomer | energy |
|---|---|
| O=C(/C=C\S)OCOC(F)(F)F | 0.0 |
| O=C(CC=S)OCOC(F)(F)F | 4.2 ± 0.8 |
| O/C(=C\C=S)OCOC(F)(F)F | 11.0 ± 0.8 |

---

| isomer | energy |
|---|---|
| N#CC1=NCCC1=S | 0.0 |
| N#CC1=C([S-])CC=[NH+]1 | 11.2 ± 0.6 |
| C/C=N/C(=C=S)C#N | 20.3 ± 0.6 |
| C=CNC(=C=S)C#N | 30.4 ± 0.6 |
| S=C1CC2N=C=C1N2 | 106.2 ± 2.1 |

---

| isomer | energy |
|---|---|
| N=C1CC=COCC1 | 0.0 |
| C=CCOCCC#N | 3.9 ± 0.6 |
| CC1COCC=C=N1 | 30.0 ± 0.6 |
| C=CCOCC=C=N | 30.9 ± 0.6 |
| C1CC2=NC(CO1)C2 | 37.7 ± 0.6 |

---

| isomer | energy |
|---|---|
| C[C@@H]1CO[C@H](C)C(=O)N1C | 0.0 |
| C/C=C/OC(C)C(=O)NC | 11.6 ± 0.7 |
| C/C=C(\NC)OC(C)C=O | 34.2 ± 0.7 |